Computed reactions, easiest found (gas phase, electronic energies; products apart; ±0.5 kcal/mol)

From C=COSCC
* CC=O.CC=S, ΔE = -5 kcal/mol, barrier 35 kcal/mol  (loss of acetaldehyde)
* C=CO.CC=S, ΔE = 4 kcal/mol, barrier 58 kcal/mol
* C=C.C=COS, ΔE = 30 kcal/mol, barrier 58 kcal/mol  (loss of ethylene)
* CCC/C=[O+]\[S-], ΔE = 19 kcal/mol, barrier 65 kcal/mol  ([1,4] shift of a group)
* C=CO[SH+][CH-]C, ΔE = 36 kcal/mol, barrier 65 kcal/mol  ([1,2] hydrogen shift)
* C=CO[S+]([CH2-])C, ΔE = 32 kcal/mol, barrier 74 kcal/mol  ([1,2] shift of a group)


From CN(CO)NCCP
* C=O.CNNCCP, ΔE = 22 kcal/mol, barrier 42 kcal/mol  (loss of formaldehyde)